Easiest calculated reactions found for C=NCCCO, by partner (gas phase, no zero-point energy; relative to separate molecules; ±0.6 kcal/mol)

barrier and reaction energy in kcal/mol
formaldehyde oxide → OCCCN1COOC1   -2.8   -55.0
hydrogen chloride → OCCCNCCl   11.4   -14.7
phosphaethene → OCC/C=N/CCP   20.9   -26.4
ethanol → CCOCNCCCO   32.7   -14.0
methyl vinyl ether → COCCC/N=C/CCO   32.9   -23.8
furan → OCC/C=N/CC1C=COC1   42.1   -8.0